Computed reactions, easiest found (electronic energies, gas phase; reactants and products apart; closed-shell steps only)

Start: C=C(N=N)C(=O)C(C)N
→ CC(N)C(=O)C1=NNC1: ΔE 2.1 ± 0.6 kcal/mol, barrier 36.6 ± 0.6 kcal/mol
→ CC(=C=O)N=N.CC=N: ΔE 19.0 ± 0.6 kcal/mol, barrier 60.1 ± 0.6 kcal/mol

* * *

Start: O=C1CCC1(F)Cl
→ O=C(Cl)C1(F)CC1: ΔE -1.7 ± 0.5 kcal/mol, barrier 57.8 ± 0.5 kcal/mol
→ C=C.O=C=C(F)Cl: ΔE 49.8 ± 0.5 kcal/mol, barrier 59.0 ± 0.5 kcal/mol
→ C=C(F)Cl.C=C=O: ΔE 24.3 ± 0.5 kcal/mol, barrier 60.1 ± 0.5 kcal/mol
→ Cl.O=C1CC=C1F: ΔE 19.0 ± 0.5 kcal/mol, barrier 63.5 ± 0.5 kcal/mol
→ O=C[C@@H]1C[C@@]1(F)Cl: ΔE 10.6 ± 0.5 kcal/mol, barrier 80.5 ± 0.5 kcal/mol
→ F/C(Cl)=C1/CCO1: ΔE 24.5 ± 0.5 kcal/mol, barrier 82.0 ± 0.5 kcal/mol
→ OC1=CCC1(F)Cl: ΔE 10.4 ± 0.5 kcal/mol, barrier 82.2 ± 0.5 kcal/mol

* * *

Start: C#CC1=CC(C)O1
→ C#CC(=O)/C=C/C: ΔE -24.5 ± 0.3 kcal/mol, barrier 25.7 ± 0.3 kcal/mol
→ C#CC#C.CC=O: ΔE 14.6 ± 0.3 kcal/mol, barrier 67.0 ± 0.3 kcal/mol
→ C=C=C1C=C(C)O1: ΔE 0.7 ± 0.3 kcal/mol, barrier 85.2 ± 0.4 kcal/mol
→ CC1C=C=C=CO1: ΔE 27.8 ± 0.3 kcal/mol, barrier 86.5 ± 0.3 kcal/mol

* * *

Start: C=CC(C)(N)C(C)(C)CC
→ C=CC(=C)C(C)(C)CC.N: ΔE 11.5 ± 0.7 kcal/mol, barrier 72.7 ± 0.7 kcal/mol
→ CCC(C)(C)[C@@]1(C)N[C@@H]1C: ΔE 4.8 ± 0.7 kcal/mol, barrier 77.1 ± 0.7 kcal/mol
→ C=C.CCC(C)(C)C(C)=N: ΔE 15.1 ± 0.7 kcal/mol, barrier 90.4 ± 0.7 kcal/mol
→ C=CC(C)=N.CCC(C)C: ΔE 10.1 ± 0.7 kcal/mol, barrier 95.0 ± 0.7 kcal/mol
→ C.C=CC(=N)C(C)(C)CC: ΔE 9.9 ± 0.7 kcal/mol, barrier 98.9 ± 0.7 kcal/mol

* * *

Start: CC(C)(O)N1C=CCCC1
→ C1=CNCCC1.CC(C)=O: ΔE 9.2 ± 0.7 kcal/mol, barrier 41.7 ± 0.7 kcal/mol
→ C1=NCCCC1.CC(C)=O: ΔE 7.7 ± 0.7 kcal/mol, barrier 45.9 ± 0.7 kcal/mol
→ C1=NCCCC1.C=C(C)O: ΔE 18.7 ± 0.7 kcal/mol, barrier 60.1 ± 0.7 kcal/mol
→ C1=CNCCC1.C=C(C)O: ΔE 20.2 ± 0.7 kcal/mol, barrier 72.8 ± 0.7 kcal/mol
→ C=CC/C=C\NC(C)(C)O: ΔE 14.8 ± 0.7 kcal/mol, barrier 80.3 ± 0.7 kcal/mol
→ CC1(C)OC2CCCN1C2: ΔE -1.6 ± 0.7 kcal/mol, barrier 88.9 ± 0.8 kcal/mol

* * *

Start: C=CC(=S)CC.O=C1[C@@H](O)[C@@H]1S
→ C=C[C@@](S)(CC)S[C@@H]1C(=O)[C@H]1O: ΔE -16.2 ± 0.8 kcal/mol, barrier 29.3 ± 0.8 kcal/mol
→ CCC(=S)[C@H](C)OC1=C(O)[C@@H]1S: ΔE 1.3 ± 0.8 kcal/mol, barrier 40.8 ± 0.8 kcal/mol
→ CCC(=S)CCOC1=C(O)C1S: ΔE 3.1 ± 0.9 kcal/mol, barrier 46.2 ± 0.8 kcal/mol